Easiest reactions found, calculated (electronic energies, gas phase; products apart; machine-learned potential)

reactant: C/C([SiH3])=N\C1=CCC1
product: C=C([SiH3])N=C1CCC1
barrier: 33.9 ± 0.6 kcal/mol
reaction energy: -6.5 ± 0.6 kcal/mol

reactant: C/C([SiH3])=N\C1=CCC1
product: C=CC(=C)/N=C(\C)[SiH3]
barrier: 35.8 ± 0.6 kcal/mol
reaction energy: -9.4 ± 0.6 kcal/mol

reactant: C/C([SiH3])=N\C1=CCC1
product: C[C@@]1([SiH3])N=C2CC[C@H]21
barrier: 51.4 ± 0.6 kcal/mol
reaction energy: 23.9 ± 0.6 kcal/mol

reactant: C/C([SiH3])=N\C1=CCC1
product: C=C([SiH3])N=C=CCC
barrier: 64.4 ± 0.6 kcal/mol
reaction energy: -0.4 ± 0.6 kcal/mol

* * *

reactant: C=C(C)/N=C(/C)NO
product: CC(C)=N/C(C)=[NH+]\[O-]
barrier: 12.6 ± 0.6 kcal/mol
reaction energy: -3.0 ± 0.6 kcal/mol

reactant: C=C(C)/N=C(/C)NO
product: CC(C)=N/C(C)=N/O
barrier: 26.7 ± 0.6 kcal/mol
reaction energy: -11.9 ± 0.6 kcal/mol

reactant: C=C(C)/N=C(/C)NO
product: CC(=N)/N=C(/C)CO
barrier: 51.8 ± 2.1 kcal/mol
reaction energy: -39.1 ± 0.6 kcal/mol

reactant: C=C(C)/N=C(/C)NO
product: CC1=NC(C)CON1
barrier: 57.6 ± 0.6 kcal/mol
reaction energy: -10.1 ± 0.6 kcal/mol

reactant: C=C(C)/N=C(/C)NO
product: C=C(C)NC(=C)NO
barrier: 62.4 ± 0.6 kcal/mol
reaction energy: 8.1 ± 0.6 kcal/mol

reactant: C=C(C)/N=C(/C)NO
product: C.C=C=N/C(C)=N\O
barrier: 89.9 ± 0.6 kcal/mol
reaction energy: 20.5 ± 0.6 kcal/mol